Lowest calculated barriers found (gas phase, electronic energies; products apart; closed-shell steps only; from a machine-learned potential)

# N=C1C=CCN1P

| product | barrier (kcal/mol) | reaction energy (kcal/mol) | kind |
|---|---|---|---|
| [NH-]C1=CCC=[N+]1P | 60.4 ± 0.5 | 42.7 ± 0.5 | [1,2] hydrogen shift |
| [NH-]C1=CCC[N+]1=P | 60.6 ± 0.5 | 34.8 ± 2.1 | [1,4] hydrogen shift |
| N=C/C=C\CN=P | 88.0 ± 0.5 | 32.2 ± 0.5 |  |
| Nc1cccn1P | 95.9 ± 0.5 | -4.9 ± 0.5 | [1,5] hydrogen shift |

---

# CO[C@H]1O[C@@H](Cl)[C@@H]1N

| product | barrier (kcal/mol) | reaction energy (kcal/mol) | kind |
|---|---|---|---|
| CO[C@@H](Cl)[C@@H](N)C=O | 41.1 ± 0.6 | -12.8 ± 0.6 |  |
| CO/C=C/N.O=CCl | 46.0 ± 0.6 | 9.9 ± 0.6 | retro-[2+2] cycloaddition |
| CO/C=C\N.O=CCl | 48.1 ± 0.6 | 7.2 ± 0.6 | retro-[2+2] cycloaddition |
| COC1OC=C1N.Cl | 50.3 ± 0.6 | 27.6 ± 0.6 | loss of hydrogen chloride |
| COC=O.N/C=C\Cl | 61.9 ± 0.6 | -10.1 ± 0.6 | retro-[2+2] cycloaddition |

---

# CCNCCCNC

| product | barrier (kcal/mol) | reaction energy (kcal/mol) | kind |
|---|---|---|---|
| C=CCNCC.CN | 72.0 ± 0.6 | 18.6 ± 0.6 | loss of methylamine |
| C.C=NCCCNC | 87.3 ± 2.1 | 16.3 ± 0.6 | loss of methane |
| C=NC.CCNCC | 105.7 ± 0.6 | 17.9 ± 0.6 |  |

---

# C[C@H](S)[C@@]1(C)C=N1

| product | barrier (kcal/mol) | reaction energy (kcal/mol) | kind |
|---|---|---|---|
| [C-]#[N+][C@@H](C)[C@H](C)S | 41.9 ± 0.5 | -20.7 ± 0.5 |  |
| C[C@H](S)[C@H](C)C#N | 45.2 ± 2.1 | -41.8 ± 0.5 |  |
| CC1=NC1.CC=S | 49.5 ± 0.5 | 20.6 ± 0.5 |  |
| CC1=CN1.CC=S | 56.4 ± 0.5 | 54.8 ± 0.5 |  |

---

# C=CCOB(O)O

| product | barrier (kcal/mol) | reaction energy (kcal/mol) | kind |
|---|---|---|---|
| CC1COB(O)O1 | 60.9 ± 0.5 | -11.3 ± 0.5 |  |
| O.OB1C=CCO1 | 69.5 ± 0.5 | 26.1 ± 0.5 | loss of water |
| OB1OCCCO1 | 73.0 ± 0.5 | -11.0 ± 0.5 |  |
| OB(O)OC1CC1 | 81.6 ± 2.1 | 5.6 ± 0.5 |  |
| C=C(C)OB(O)O | 109.4 ± 0.5 | -8.3 ± 0.5 |  |

---

# FC1=C(Br)ON2C=CC12

| product | barrier (kcal/mol) | reaction energy (kcal/mol) | kind |
|---|---|---|---|
| O=C(Br)[C@@]1(F)[C@H]2C=N[C@H]21 | 13.3 ± 0.6 | -27.7 ± 0.6 | [3,3] sigmatropic shift |
| O=C(Br)[C@]1(F)[C@H]2[C@H]3[C@@H]1N32 | 36.7 ± 0.7 | -23.3 ± 0.6 |  |

---

# SC1=NC1Br

| product | barrier (kcal/mol) | reaction energy (kcal/mol) | kind |
|---|---|---|---|
| Br.S=C1C=N1 | 33.8 ± 0.4 | 20.7 ± 0.4 | loss of hydrogen bromide |
| S=C=NCBr | 53.9 ± 0.3 | -34.4 ± 0.3 |  |
| S=C1NC1Br | 55.7 ± 0.4 | -0.7 ± 0.3 | [1,3] hydrogen shift |
| [C-]#[N+]C(S)Br | 57.4 ± 0.3 | -5.2 ± 0.3 |  |

---

# O=N/C(Br)=C1\CO1

| product | barrier (kcal/mol) | reaction energy (kcal/mol) | kind |
|---|---|---|---|
| O=C1CON=C1Br | 17.1 ± 0.5 | -52.1 ± 0.5 | [1,5] shift of a group |